Isomers, calculated energies in kcal/mol (electronic energies, gas phase; best shapes found; ±0.6 kcal/mol)

| isomer | energy |
|---|---|
| CO/C(=N/N)C(=O)S | 0 |
| CO/C(=N/N)C(O)=S | 3 |
| COC(N=N)C(=O)S | 16 |
| CO/C([NH+]=N)=C(\O)[S-] | 25 |

| isomer | energy |
|---|---|
| CC(C)C=C(O)O | 0 |
| CC/C=C/C(O)O | 3 |
| C[C@H]1C[C@@H]1C(O)O | 7 |

| isomer | energy |
|---|---|
| C=NC1=NCC(C)(CO)CC1 | 0 |
| C/N=C1\[C@H]2C[C@](C)(CO)CN12 | 28 |
| C=NC1=CN1CC(C)(C)CO | 77 |

| isomer | energy |
|---|---|
| CC#CC(=O)N=C(C)C | 0 |
| C=C(C)/N=C(\O)C#CC | 9 |
| C=C(C)N1C(=O)/C1=C\C | 21 |
| C=C=C=C(O)N=C(C)C | 22 |
| C=C=C1C(=O)N1C(C)C | 38 |